Isomers, calculated energies in kJ/mol (gas phase, electronic energies; best shapes found; machine-learned potential)

| isomer | energy |
|---|---|
| CC1OCCCC1=N | 0 |
| CC1=C(N)CCCO1 | 4 ± 2 |
| CCOCCCC#N | 7 ± 2 |
| CC1OCCC=C1N | 9 ± 2 |
| C/C=C(\N)CCC=O | 10 ± 2 |
| CCCOC(C)C#N | 17 ± 2 |
| C/C=C(/N)CCC=O | 20 ± 2 |
| C=CCC(=N)C(C)O | 36 ± 2 |
| C=CC(=N)CCCO | 53 ± 2 |

| isomer | energy |
|---|---|
| C=CCCOC(=S)OCCC | 0 |
| C=CCCOC(=S)CCCO | 18 ± 3 |
| C=CCCOC(S)C/C=C\O | 56 ± 3 |

| isomer | energy |
|---|---|
| O=C1CCP1[SiH3] | 0 |
| O=C=CCP[SiH3] | 53 ± 2 |
| OC1=PCC1[SiH3] | 54 ± 2 |
| C=C/C(O)=P\[SiH3] | 54 ± 2 |
| OC1=CCP1[SiH3] | 59 ± 2 |
| OC12CCP1[SiH2]2 | 68 ± 2 |

| isomer | energy |
|---|---|
| CCC(C)(F)C(=O)S | 0 |
| CCC(C)(F)C(O)=S | 18 ± 2 |
| C[C@]1(F)CC[C@]1(O)S | 87 ± 2 |

| isomer | energy |
|---|---|
| CC1=C(F)SCC1=O | 0 |
| C/C(=C/C=O)C(F)=S | 91 ± 2 |
| CC1=C(F)S[C@H]2O[C@@H]12 | 141 ± 2 |

| isomer | energy |
|---|---|
| C=C1N=C(C(C)O)CN1 | 0 |
| C=C(C(C)O)N1CC1=N | 174 ± 3 |
| C=C(/N=C1/CN1)C(C)O | 176 ± 3 |
| C[C@H]1O[C@]1(C)/N=C1/CN1 | 203 ± 3 |

| isomer | energy |
|---|---|
| CCCC(=O)SC | 0 |
| CCCC(=S)OC | 59 ± 2 |
| CC/C=C(/S)OC | 132 ± 2 |
| COC1(S)CCC1 | 140 ± 2 |

| isomer | energy |
|---|---|
| CP1NC[C@H](N)C[C@](C)(N)O1 | 0 |
| CC(=N)OP(C)NCC(C)N | 15 ± 3 |
| C=C(N)OP(C)NCC(C)N | 70 ± 3 |
| C/P=N/C[C@H](N)C[C@](C)(N)O | 142 ± 3 |

| isomer | energy |
|---|---|
| C/N=C(/CC=O)OCO | 0 |
| CN(O)C1(CC=O)CO1 | 205 ± 3 |
| CN(O)C1(/C=C/O)CO1 | 238 ± 3 |

| isomer | energy |
|---|---|
| C=C(C)/C=[O+]/C | 0 |
| CC1=C[OH+]CC1 | 14 ± 1 |
| C=[O+]CC(=C)C | 83 ± 1 |
| C=C(C)C1C[OH+]1 | 102 ± 1 |